Computed reactant, transition state and product (gas phase, no zero-point energy; machine-learned potential, ±2 kJ/mol)

O[C@H](F)[C@]12C[C@@]1(O)N2 → C=C(N[C]O)C(O)F

Reactant (Å):
O -2.6 0.2 -0.4
C -1.5 0.7 0.2
F -1.2 1.9 -0.3
C -0.3 -0.2 -0.1
C 0.9 -0.1 -1.0
C 1.1 -0.2 0.4
O 1.7 0.7 1.3
N 0.2 -1.3 0.8
H -2.5 -0.0 -1.3
H -1.6 0.8 1.3
H 1.1 -1.0 -1.6
H 1.0 0.8 -1.5
H 2.6 0.3 1.5
H 0.4 -2.1 0.3

Transition state (Å), 98 kJ/mol above it:
O -2.5 0.4 0.0
C -1.2 0.7 0.1
F -1.0 1.9 -0.6
C -0.3 -0.3 -0.3
C 0.8 -0.1 -1.2
C 1.3 -0.6 0.7
O 1.2 0.4 1.6
N 0.1 -1.3 0.6
H -2.7 -0.0 -0.8
H -1.0 1.0 1.2
H 1.3 -0.9 -1.6
H 0.9 0.9 -1.7
H 2.1 0.8 1.6
H 0.3 -2.2 0.2

Product (Å), at -80 kJ/mol:
O -2.2 0.1 0.3
C -1.1 0.8 0.1
F -1.3 1.9 -0.7
C 0.0 -0.0 -0.5
C 0.5 0.1 -1.7
C 1.2 -1.0 1.4
O 1.4 0.3 1.7
N 0.5 -1.1 0.3
H -2.5 -0.3 -0.6
H -0.8 1.1 1.1
H 1.2 -0.5 -2.1
H 0.1 0.9 -2.3
H 2.0 0.3 2.5
H 0.3 -2.1 0.0

Bond lengths, start to saddle to product (Å; atoms in order): C4–C6 1.44, 1.87, 2.48; C5–C6 1.50, 2.00, 3.47